Calculated reaction path (gas phase, no zero-point energy; ±3 kJ/mol)

N[C@@H](/C=N/O)[C@@](N)(F)Br → Br.N=C(F)C(N)/C=N/O (loss of hydrogen bromide)

Reactant (Å):
N -0.1 0.5 -1.5
C -0.2 0.5 -0.0
C -1.1 -0.5 0.6
N -1.8 -1.2 -0.2
O -2.6 -2.0 0.6
C 1.2 0.4 0.6
N 2.1 1.4 0.1
F 1.2 0.5 1.9
Br 1.9 -1.4 0.2
H -1.0 0.9 -1.8
H 0.0 -0.4 -1.8
H -0.5 1.5 0.3
H -1.1 -0.6 1.7
H -3.2 -2.5 -0.1
H 3.0 1.3 0.3
H 1.9 1.5 -0.9

Transition state (Å), 98 kJ/mol above it:
N -0.1 0.7 -1.4
C -0.3 0.7 -0.0
C -1.0 -0.5 0.6
N -2.0 -0.9 -0.0
O -2.6 -2.0 0.7
C 1.0 0.9 0.7
N 2.1 1.1 0.1
F 1.0 1.1 2.0
Br 1.9 -1.8 -0.7
H -0.9 0.8 -1.9
H 0.3 -0.3 -1.7
H -0.9 1.6 0.2
H -0.6 -1.0 1.5
H -3.3 -2.3 0.0
H 3.0 1.2 0.6
H 2.2 0.7 -0.9

Product (Å), at 47 kJ/mol:
N -0.2 0.8 -1.3
C -0.4 0.9 0.1
C -1.2 -0.1 0.8
N -1.8 -1.0 0.1
O -2.5 -1.9 0.9
C 1.0 0.9 0.8
N 2.1 0.5 0.2
F 0.9 1.3 2.0
Br 2.7 -1.4 -2.5
H -1.2 0.7 -1.7
H 0.2 -0.1 -1.6
H -0.8 1.9 0.4
H -1.3 -0.1 1.9
H -2.9 -2.5 0.3
H 2.9 0.6 0.9
H 2.5 -0.5 -1.4

Bond lengths, start to saddle to product (Å; atoms in order): C6–Br9 2.02, 3.19, 4.28; N7–H16 1.01, 1.02, 1.92; Br9–H16 3.15, 2.56, 1.44